[1,3] shift of a group, calculated (gas phase, no zero-point energy; closed-shell steps only; from a machine-learned potential, ±0.5 kcal/mol)

(reaction energy; kcal/mol)
CCO/C(Cl)=N/OC>>CCN(OC)C(=O)Cl  -16.5
CC1=C(Cl)C(Cl)N1>>CC1(Cl)NC=C1Cl  1.3
C#CN(O)[SiH2]OC>>CO[SiH2]N=C=CO  -46.2
C=C1CC1(Br)OC>>COCC1=C(Br)C1  16.1